Easiest reactions found, calculated (gas phase, electronic energies; products apart; machine-learned potential, ±2 kJ/mol)

# C=CCO/C=C/Cl

| product | barrier (kJ/mol) | reaction energy (kJ/mol) |
|---|---|---|
| C=CCC(Cl)C=O | 119 | -82 |
| C=CC.O=C=CCl | 209 | 45 |
| C=C=C.O=CCCl | 242 | 72 |